Lowest calculated barriers found (electronic energies, gas phase; reactants and products apart; machine-learned potential, ±0.6 kcal/mol)

**CC(=O)S(C)=O.CNC**

| product | barrier (kcal/mol) | reaction energy (kcal/mol) | kind |
|---|---|---|---|
| CN(C)C(C)(O)S(C)=O | 24.8 | -14.4 | addition |
| CC(=O)SO.CN(C)C | 50.7 | -12.4 |  |